Lowest calculated barriers found (gas phase, no zero-point energy; products apart; machine-learned potential)

OCCC1=NPOCCS1
- C=C1NPOCCS1.C=O: barrier 162 ± 3 kJ/mol; ΔE 107 ± 3 kJ/mol
- C=CS/C(CCO)=N\PO: barrier 270 ± 3 kJ/mol; ΔE 42 ± 3 kJ/mol
- C=COPNC(=S)CCO: barrier 273 ± 3 kJ/mol; ΔE 29 ± 3 kJ/mol
- OC/C=C1\NPOCCS1: barrier 277 ± 3 kJ/mol; ΔE 4 ± 3 kJ/mol
- CCO/P=N\C(=S)CCO: barrier 292 ± 3 kJ/mol; ΔE -9 ± 3 kJ/mol
- C=COP/N=C(\S)CCO: barrier 316 ± 9 kJ/mol; ΔE 71 ± 3 kJ/mol
- C=O.CC1=NPOCCS1: barrier 393 ± 3 kJ/mol; ΔE 81 ± 3 kJ/mol